Easiest reactions found, calculated (gas phase, electronic energies; reactants and products apart; closed-shell steps only; machine-learned potential)

Start: N#CC(O)(CCO)CCF
1. O=C(CCO)CCF.[C-]#[NH+]; barrier 62.7 ± 0.7 kcal/mol; ΔE +29.7 ± 0.7 kcal/mol
2. N=C1OCCC1(O)CCF; barrier 64.8 ± 0.7 kcal/mol; ΔE -5.5 ± 0.7 kcal/mol
3. C=CC(O)(C#N)CCF.O; barrier 71.8 ± 0.7 kcal/mol; ΔE +16.8 ± 0.7 kcal/mol  (loss of water)
4. N#C/C(=C\CF)CCO.O; barrier 75.0 ± 0.7 kcal/mol; ΔE +15.8 ± 0.7 kcal/mol  (loss of water)
5. N#C/C(=C\CO)CCF.O; barrier 76.6 ± 0.7 kcal/mol; ΔE +14.8 ± 0.7 kcal/mol  (loss of water)
6. CCF.N#CC(=O)CCO; barrier 99.3 ± 0.7 kcal/mol; ΔE +18.6 ± 0.7 kcal/mol

Start: C/C=N\C(=O)O
1. CC=N.O=C=O; barrier 34.3 ± 0.4 kcal/mol; ΔE -6.3 ± 0.4 kcal/mol  (loss of carbon dioxide)
2. C=CN=C(O)O; barrier 34.8 ± 0.4 kcal/mol; ΔE +13.0 ± 0.4 kcal/mol  ([1,5] hydrogen shift)

Start: C=C(CC)/C(C=O)=C\O
1. CCC(C)=C(C=O)C=O; barrier 51.5 ± 0.4 kcal/mol; ΔE -2.0 ± 0.4 kcal/mol  ([1,5] hydrogen shift)

Start: C=CC(=O)Cc1ccncc1.C=[N+](C)[O-]
1. C=CC(=O)CC1=CC=N[C@H]2ON(C)C[C@@H]12; barrier 26.1 ± 1.1 kcal/mol; ΔE -1.5 ± 1.1 kcal/mol  ([3+2] cycloaddition)

Start: BO.C=CC(=O)CC(C)=O
1. C/C=C(/CC(C)=O)OBO; barrier 10.8 ± 0.7 kcal/mol; ΔE -52.9 ± 0.7 kcal/mol  (addition)
2. CC(=O)CC(=O)CCBO; barrier 18.5 ± 0.7 kcal/mol; ΔE -35.1 ± 0.7 kcal/mol  (addition)
3. BOC/C=C(\O)CC(C)=O; barrier 31.6 ± 0.7 kcal/mol; ΔE -4.2 ± 0.7 kcal/mol  (addition)
4. CC(=O)CC1(OBO)CC1; barrier 36.1 ± 0.7 kcal/mol; ΔE -44.3 ± 0.7 kcal/mol
5. BOCCC(=O)CC(C)=O; barrier 51.0 ± 0.7 kcal/mol; ΔE -13.7 ± 0.7 kcal/mol  (addition)

Start: C[C@H]1CCP[C@@H]1C
1. C=CC(C)CCP; barrier 72.2 ± 0.6 kcal/mol; ΔE +23.5 ± 0.5 kcal/mol
2. C.CC1C=PCC1; barrier 88.6 ± 2.1 kcal/mol; ΔE +17.4 ± 0.5 kcal/mol  (loss of methane)

Start: C=CC(=O)COc1ccccc1.[SiH4]
1. C/C=C(/COc1ccccc1)O[SiH3]; barrier 29.3 ± 0.9 kcal/mol; ΔE -44.2 ± 0.9 kcal/mol  (addition)
2. O/C(=C\C[SiH3])COc1ccccc1; barrier 37.0 ± 0.9 kcal/mol; ΔE -23.0 ± 0.9 kcal/mol  (addition)
3. CC([SiH3])C(=O)COc1ccccc1; barrier 43.0 ± 0.9 kcal/mol; ΔE -32.2 ± 0.9 kcal/mol  (addition)
4. C/C=C(\COc1ccccc1)O[SiH3]; barrier 56.7 ± 0.9 kcal/mol; ΔE -41.9 ± 0.9 kcal/mol  (addition)

Start: CC(=O)CC(O)C#N
1. C=C(C)O.N#CC=O; barrier 42.0 ± 0.6 kcal/mol; ΔE +33.6 ± 0.6 kcal/mol
2. C/C(O)=C/C(O)C#N; barrier 60.1 ± 0.6 kcal/mol; ΔE +10.4 ± 0.6 kcal/mol
3. CC(=O)CC=O.[C-]#[NH+]; barrier 65.2 ± 0.6 kcal/mol; ΔE +35.1 ± 0.6 kcal/mol
4. C=C(O)CC(O)C#N; barrier 72.5 ± 0.6 kcal/mol; ΔE +11.7 ± 0.6 kcal/mol  ([1,3] hydrogen shift)
5. C=C(C)OC(=N)C=O; barrier 76.6 ± 0.6 kcal/mol; ΔE +21.0 ± 0.6 kcal/mol
6. C=C1CC(O)C(=N)O1; barrier 80.3 ± 0.6 kcal/mol; ΔE +7.5 ± 0.6 kcal/mol
7. CC1(O)CC(O)=C=N1; barrier 91.9 ± 2.1 kcal/mol; ΔE +69.8 ± 2.1 kcal/mol
8. CC(C)=O.N#CC=O; barrier 98.5 ± 0.6 kcal/mol; ΔE +22.6 ± 0.6 kcal/mol  (loss of acetone)

Start: C=C(C)CC(=O)/C=C/N(C)C
1. CC1=CC(=O)CC(N(C)C)C1; barrier 73.2 ± 0.8 kcal/mol; ΔE -14.4 ± 0.8 kcal/mol

Start: C[C@]1(N)C=C(N)[C@@H](O)C1
1. CC1=CC(O)C(N)=C1.N; barrier 65.2 ± 0.6 kcal/mol; ΔE +16.6 ± 0.6 kcal/mol  (loss of ammonia)
2. CC1(N)C=CC(N)=C1.O; barrier 69.2 ± 0.6 kcal/mol; ΔE +15.8 ± 0.6 kcal/mol  (loss of water)
3. CC1=CC(=N)C(O)C1.N; barrier 70.7 ± 0.6 kcal/mol; ΔE +9.6 ± 0.6 kcal/mol  (loss of ammonia)
4. C.NC1=CC(N)=C(O)C1; barrier 72.1 ± 0.6 kcal/mol; ΔE +19.6 ± 0.6 kcal/mol  (loss of methane)
5. C=C1C=C(N)C(O)C1.N; barrier 76.9 ± 0.6 kcal/mol; ΔE +13.8 ± 0.6 kcal/mol  (loss of ammonia)
6. C[C@@]12C[C@H](O)[C@@H](N)[C@@H]1N2; barrier 87.0 ± 0.6 kcal/mol; ΔE +21.8 ± 0.6 kcal/mol
7. CC(C)(N)/C=C(/N)C=O; barrier 88.8 ± 0.6 kcal/mol; ΔE +9.9 ± 0.6 kcal/mol

Start: CCCC/C(C)=C/CCO
1. C=CC(C)CCCC.C=O; barrier 49.1 ± 0.4 kcal/mol; ΔE +22.5 ± 0.4 kcal/mol  (loss of formaldehyde)
2. C=C/C=C(\C)CCCC.O; barrier 70.3 ± 0.4 kcal/mol; ΔE +9.7 ± 0.4 kcal/mol  (loss of water)
3. CCCCC1(C)CCCO1; barrier 72.2 ± 0.4 kcal/mol; ΔE -10.6 ± 0.4 kcal/mol

Start: C=CC(C)=O.O=[N+]([O-])O
1. C/C(O)=C/CO[N+](=O)[O-]; barrier 10.8 ± 0.6 kcal/mol; ΔE -8.5 ± 0.6 kcal/mol  (addition)
2. C=CC(=C)O.O=[N+]([O-])O; barrier 17.7 ± 0.7 kcal/mol; ΔE +9.8 ± 0.6 kcal/mol
3. CC(=O)C1CON(O)O1; barrier 27.4 ± 0.6 kcal/mol; ΔE -7.5 ± 0.7 kcal/mol  ([3+2] cycloaddition)
4. CC(=O)CCO[N+](=O)[O-]; barrier 29.7 ± 0.6 kcal/mol; ΔE -16.2 ± 0.6 kcal/mol  (addition)
5. CC(=O)C(C)O[N+](=O)[O-]; barrier 32.3 ± 0.6 kcal/mol; ΔE -16.9 ± 0.6 kcal/mol  (addition)